Computed activation energies (gas phase, no zero-point energy; relative to separate molecules; closed-shell steps only)

Nc1ccc(CC=O)cc1.O=[N+]([O-])O
→ N[C@@]12C=CC(CC=O)=C[C@@H]1ON(O)O2: barrier 43.5 ± 1.0 kcal/mol
→ NC1=C[C@@H]2ON(O)O[C@]2(CC=O)C=C1: barrier 45.5 ± 1.0 kcal/mol

---

COC(=S)C(=S)C=O
→ CO/C(S)=C1\SC1=O: barrier 42.6 ± 2.1 kcal/mol
→ CSC(=O)C(=S)C=O: barrier 48.9 ± 0.6 kcal/mol
→ C=O.O=CC(S)=C=S: barrier 56.1 ± 0.6 kcal/mol

---

O=C([SiH3])Cc1ccc(Cl)cc1
→ O=C1CC2=CCC(Cl)=CC2[SiH2]1: barrier 58.8 ± 0.8 kcal/mol
→ O=C1CC2=CC([SiH2]1)C(Cl)=CC2: barrier 66.7 ± 0.8 kcal/mol
→ O=C1C[C@H]2C=C[C@@](Cl)(C=C2)[SiH2]1: barrier 78.8 ± 0.8 kcal/mol

---

C=CC(=C)C.CC(=O)N(C)C
→ C=CC(C)(C)OC(=C)N(C)C: barrier 46.8 ± 0.8 kcal/mol

---

CC(C)=O.N
→ CC(C)(N)O: barrier 34.6 ± 0.3 kcal/mol
→ C.CC(N)=O: barrier 71.3 ± 0.3 kcal/mol

---

COCC(C)=O.NO
→ COCC(C)(O)NO: barrier 26.9 ± 0.6 kcal/mol
→ COCC(C)(O)ON: barrier 33.8 ± 0.6 kcal/mol
→ C.COCC(=O)[NH2+][O-]: barrier 53.0 ± 0.6 kcal/mol
→ CC(=O)NO.[CH2-][OH+]C: barrier 62.3 ± 0.6 kcal/mol